Isomers, calculated energies in kcal/mol (gas phase, no zero-point energy; best shapes found; ±0.6 kcal/mol)

isomer,energy
CN[C@H]1C[C@@H](Cl)O[C@H]1F,0.0
CN[C@H](C=O)C[C@H](F)Cl,9.2
CN[C@@H](/C=C/Cl)[C@@H](O)F,10.8
CN/C(=C/F)CC(O)Cl,11.8